Isomers by computed energy, kcal/mol (electronic energies, gas phase; best shapes found; from a machine-learned potential, ±0.7 kcal/mol)

COC(=O)CC(=O)OC(C)C[N+](=O)[O-]  0.0
COC(=O)CC(=O)OC(C)CON=O  1.9
COC(=O)CC(=O)OC(C)/C=[N+](\[O-])O  14.5
COC(=O)CC(=O)OC(C)/C=[N+](/[O-])O  15.3

---

C/C=C1/SC(C)O/C1=C\O  0.0
C/C=C1/S[C@H]2C[C@]1(O)[C@@H]2O  3.4
C=CSC(=C/C)/C(O)=C/O  8.0

---

CSCC(C)OC(=O)CS  0.0
CSCC(C)O/C(O)=C/S  21.9
CSCC(C)O/C(O)=C\S  27.7

---

C=C=C1[C@@H]2OC(=O)[SiH2][C@H]12  0.0
C=C1OC(=O)[SiH2]C2C=C12  6.2
O=C1OC(=C2C=C2)C[SiH2]1  9.1
CC1=C2C=C2[SiH2]C(=O)O1  10.0

---

CC1=C(C=S)CCN1  0.0
C1=C2CCNC2CS1  6.4
C=C1NCC/C1=C/S  12.4
CC1=C(C=S)[CH-]C[NH2+]1  61.8

---

C=CC#CC(=S)OCC  0.0
CCOCC=C=C=C=S  19.0
C=C=C=C=C(S)OCC  31.0
CCOC1=C=C=CCS1  37.0
CCOC(S)=C=C1C=C1  52.4